Calculated reaction energies (gas phase, electronic energies; reactants and products apart; closed-shell steps only)

Reactions of C=C1C=NBNC1
→ C=C1C=N[BH2-][NH+]=C1: reaction energy 100 ± 2 kJ/mol  (hydrogen shift)
→ C=C=C/N=[BH-]\[NH+]=C: reaction energy 267 ± 2 kJ/mol  (ring opening)
→ BNCC(=C)C#N: reaction energy 74 ± 2 kJ/mol
→ C=C1C=[NH+][BH-]2NC21: reaction energy 148 ± 2 kJ/mol
→ B1NCC2=CN1C2: reaction energy 311 ± 2 kJ/mol  (ring closure (ring of 4))
→ CC12C=NBN1C2: reaction energy 116 ± 2 kJ/mol
→ CC1=CN=BNC1: reaction energy 140 ± 2 kJ/mol  ([1,5] hydrogen shift)

* * *

Reactions of OCSN=C(O)O
→ C=O.OC(O)=[NH+][S-]: reaction energy 115 ± 2 kJ/mol  (loss of formaldehyde)

* * *

Reactions of C=CC(C=N)C1CCCC1
→ C1=CCCC1.C=C/C=C\N: reaction energy 77 ± 3 kJ/mol
→ C/C=C(/C=N)C1CCCC1: reaction energy -25 ± 3 kJ/mol  ([1,3] hydrogen shift)

* * *

Reactions of C=C/C=C/F.CSC1(C)CO1
→ C=C[C@H](CF)CS[C@@]1(C)CO1: reaction energy -80 ± 3 kJ/mol  (addition)
→ CS[C@]1(C)CC[C@H](/C=C/F)O1: reaction energy -195 ± 3 kJ/mol
→ CS[C@]1(C)O[C@H]1C/C=C\CF: reaction energy -93 ± 3 kJ/mol  (addition)
→ CS[C@]1(C)CC[C@@H](/C=C/F)O1: reaction energy -189 ± 3 kJ/mol
→ CSC1(CCC/C=C/F)CO1: reaction energy -83 ± 3 kJ/mol  (addition)

* * *

Reactions of C=C[C@H]1C[C@@]1(CC)CCC
→ C/C=C(\C/C=C/C)CCC: reaction energy -28 ± 2 kJ/mol
→ C=CC(=C)C(CC)CCC: reaction energy -25 ± 2 kJ/mol
→ C=CC(C)/C(=C/CC)CC: reaction energy -19 ± 2 kJ/mol

* * *

Reactions of O=CCCC(Cl)Cc1ccccc1
→ O[C@H]1CC[C@H](Cl)C=C2C=CC=C[C@H]21: reaction energy 88 ± 4 kJ/mol
→ O/C=C/CC(Cl)Cc1ccccc1: reaction energy 36 ± 4 kJ/mol  ([1,3] hydrogen shift)
→ C=C1C=CC=CC1.O=CC/C=C\Cl: reaction energy 244 ± 4 kJ/mol
→ C=CC(Cl)Cc1ccccc1.C=O: reaction energy 137 ± 4 kJ/mol  (loss of formaldehyde)